Easiest reactions found, calculated (gas phase, no zero-point energy; products apart, ions in contact; machine-learned potential, ±0.6 kcal/mol)

**CN1PCOCC1([SiH3])Br**

| product | reaction energy (kcal/mol) | barrier (kcal/mol) | kind |
|---|---|---|---|
| CN1PCOCC1[SiH2]Br | -25.9 | 19.2 |  |
| Br.CN1PCOC=C1[SiH3] | 15.4 | 26.6 | loss of hydrogen bromide |
| C=PN(C)C([SiH3])(Br)CO | 7.0 | 57.2 |  |
| C[NH+]1PCOC=C1[SiH3].[Br-] | 28.1 | 76.8 | loss of bromide |